Easiest reactions found, calculated (gas phase, no zero-point energy; reactants and products apart)

reaction, barrier, reaction energy (kJ/mol)
C=C=C(C)C(C)O>>CC#CC.CC=O  174 ± 1  +48 ± 1
C=C=C(C)C(C)O>>C=CO.CC#CC  247 ± 1  +86 ± 1
C=C=C(C)C(C)O>>C=C[C@@]1(C)O[C@H]1C  284 ± 1  -13 ± 1
C=C=C(C)C(C)O>>C=C=C(C)C=C.O  286 ± 1  +48 ± 1
C=C=C(C)C(C)O>>C=C=CC.CC=O  313 ± 1  +65 ± 1
C=C=C(C)C(C)O>>CC1=C(CO)C1C  336 ± 1  +81 ± 1
C=C=C(C)C(C)O>>C.C=C=C(C)C=O  372 ± 1  +30 ± 1
CSC(N)C#N.CSSCO>>CSSCOC(=N)C(N)SC  213 ± 3  -51 ± 3
FC12CN1N2.O=C=CN1CS1>>O/C(=C/N1CS1)N1N2CC21F  93 ± 3  -94 ± 3
FC12CN1N2.O=C=CN1CS1>>O=C(CN1CS1)N1N2CC21F  154 ± 3  -145 ± 3
CC(F)N=C=CCl>>C=CF.N#CCCl  181 ± 2  +3 ± 2
CC(F)N=C=CCl>>C=CN=C=CCl.F  256 ± 2  +117 ± 2
CC(F)N=C=CCl>>C/C=N/C(F)=C\Cl  274 ± 2  -43 ± 2
CC(F)N=C=CCl>>C/C=N/C#CCl.F  294 ± 2  +112 ± 2
CC(F)N=C=CCl>>C#C/N=C(/C)F.Cl  303 ± 2  +69 ± 2
C=C(C#CS)CCC>>C=C(C=C=S)CCC  178 ± 2  -59 ± 2
C=C(C#CS)CCC>>C=C=C=CS.C=CC  260 ± 2  +141 ± 2
C=C(C#CS)CCC>>C=C1CCCC1[C]S  279 ± 2  +84 ± 2
C=C(C#CS)CCC>>C=C1CCC/C1=C/S  290 ± 9  -122 ± 2
O=C1C=CCC1=O>>C=C/C=C1/OC1=O  214 ± 1  +175 ± 1
O=C1C=CCC1=O>>O=C=C/C=C\C=O  301 ± 9  +64 ± 1
O=C1C=CCC1=O>>O=C1C=CC=C1O  326 ± 1  +31 ± 1
O=C1C=CCC1=O>>O=C1CC=C=C1O  345 ± 1  +244 ± 1
CC(CS)/N=C(\N)[SiH3]>>CC(CS)NC(N)=[SiH2]  218 ± 2  +80 ± 2
CC1(O)C=CCOC1=N>>C=C/C=C(\C)O.N=C=O  219 ± 3  +24 ± 3
CC1(O)C=CCOC1=N>>CC(O)(C#N)/C=C\CO  265 ± 3  +48 ± 3
CC1(O)C=CCOC1=N>>C[C@@]1(O)[C@H]2C=CO[C@]21N  298 ± 3  +79 ± 3
CC1(O)C=CCOC1=N>>C.N=c1occcc1O  304 ± 3  +11 ± 3
CC1(O)C=CCOC1=N>>C=C1C=CCOC1=N.O  313 ± 3  +53 ± 3
CC1(O)C=CCOC1=N>>C[C@@]12O[C@@H]1CCOC2=N  333 ± 3  +36 ± 3
CC1(O)C=CCOC1=N>>CC1=C=CCOC1=N.O  369 ± 3  +232 ± 3
CC1(O)C=CCOC1=N>>C=CCOC(=N)C(C)=O  400 ± 3  +31 ± 3
CC#CC([SiH3])CC>>CCC=C=C(C)[SiH3]  196 ± 2  -7 ± 2
CC#CC([SiH3])CC>>C=C.CC=C=C[SiH3]  244 ± 2  +106 ± 2
CC#CC([SiH3])CC>>CC1CCC=C1[SiH3]  311 ± 2  -115 ± 2